Calculated reactions, lowest barriers found (electronic energies, gas phase; products apart; ±0.6 kcal/mol)

CCC(=C=S)C1(Cl)CC1
- CCC1=C(Cl)CCC1=S: barrier 42.5 kcal/mol; ΔE -39.8 kcal/mol
- CCC(C(=S)Cl)=C1CC1: barrier 47.0 kcal/mol; ΔE 2.2 kcal/mol
- CCC(=C=S)C1=CC1.Cl: barrier 53.8 kcal/mol; ΔE 38.3 kcal/mol
- C=C.SC#CC1(Cl)CC1: barrier 58.4 kcal/mol; ΔE 44.1 kcal/mol
- C=C(CCl)C(=C=S)CC: barrier 58.7 kcal/mol; ΔE -9.7 kcal/mol
- CCC#CS.ClC1=CC1: barrier 76.9 kcal/mol; ΔE 66.3 kcal/mol